Isomers by computed energy, kcal/mol (electronic energies, gas phase; best shapes found)

isomer,energy
O=C1CC(=S)NCN1,0
CC(=O)NCN=C=S,6 ± 1
C=C1NCNC(=S)O1,29 ± 1
C=C(O)NCN=C=S,32 ± 1
C=C1NCN=C(S)O1,35 ± 1
C=NC(=S)OC(C)=N,40 ± 1

isomer,energy
N#SOCC(=O)O,0
N#SOC(=O)CO,9 ± 1
O=C(O)CON=S,24 ± 1
O=C(CO)ON=S,33 ± 1
O=C(C=[OH+])ON[S-],56 ± 2